Retro-[4+2] cycloaddition: 10 computed examples (electronic energies, gas phase; closed-shell steps only)

(barrier; kcal/mol)
CC1(F)OC(F)=NCS1 | C=NC(=O)F.CC(F)=S | 31.0 ± 0.7
C=CC1=C(C)N(C)OCO1 | C=CC(=O)/C(C)=N/C.C=O | 17.6 ± 0.8
C#CN1C(=O)[C@H]2N=C[C@@H]1S2 | C#CN=C=O.c1cscn1 | 35.0 ± 0.7
CN1N=C(N(C)O)OC(=O)S1 | C/N=N/C(=O)N(C)O.O=C=S | 21.7 ± 0.8
O=C1C=COCS1 | C=S.O=C=CC=O | 44.0 ± 0.5
CC1CCC(ON)=NS1 | C=C(N=S)ON.C=CC | 72.8 ± 2.1
CC1=C=C(F)COC1=O | C=C(F)C#CC.O=C=O | 25.6 ± 0.6
CC1=C=C(F)COC1=O | C=O.CC(=C=O)C#CF | 52.7 ± 0.7
C[C@H]1N=CN[C@H](C)O1 | C/C=N/C=N.CC=O | 37.3 ± 0.6
CC1=NC(C)(C)COC1=O | C=O.CC(=C=O)N=C(C)C | 72.0 ± 0.8